Calculated reaction energies (gas phase, electronic energies; relative to separate molecules; ±0.8 kcal/mol)

reactant: C=CC1NO1.OC1=C(Cl)N(O)O1
product: C[C@H]([C@H]1NO1)[C@@]1(Cl)C(=O)ON1O
reaction energy: -59.5 kcal/mol